Calculated reactions, lowest barriers found (electronic energies, gas phase; relative to separate molecules; products apart, ions in contact)

Reactions of C=CC(C)([O-])OO
1. CC1(O)[CH-]COO1; activation energy 129 ± 1 kJ/mol, reaction energy 102 ± 1 kJ/mol
2. C=CC([O-])(O)OC; activation energy 137 ± 1 kJ/mol, reaction energy -216 ± 1 kJ/mol
3. C=C.CC(=O)O[O-]; activation energy 142 ± 1 kJ/mol, reaction energy -1 ± 1 kJ/mol
4. C.C=CC(=O)O[O-]; activation energy 161 ± 1 kJ/mol, reaction energy 1 ± 1 kJ/mol
5. C=[C-]C(C)(O)OO; activation energy 203 ± 1 kJ/mol, reaction energy 158 ± 1 kJ/mol


Reactions of NC(=S)SCCl.O=C1[C@@H]2C[C@H]12
1. N=C(SCCl)SC(=O)C1CC1; activation energy 107 ± 3 kJ/mol, reaction energy -166 ± 3 kJ/mol
2. N=C(SCCl)SCCC=C=O; activation energy 151 ± 3 kJ/mol, reaction energy -143 ± 3 kJ/mol


Reactions of C[C@](N)(Cl)[C@]12C[C@H]1S2
1. CC(=N)[C@]12C[C@H]1S2.Cl; activation energy 90 ± 2 kJ/mol, reaction energy 60 ± 2 kJ/mol
2. C=CC(=S)C(C)(N)Cl; activation energy 152 ± 2 kJ/mol, reaction energy -91 ± 2 kJ/mol


Reactions of N[C@H]1PCC[C@@H]1CO
1. N.OCC1C=PCC1; activation energy 218 ± 2 kJ/mol, reaction energy 57 ± 2 kJ/mol
2. N=CC(CO)CCP; activation energy 272 ± 3 kJ/mol, reaction energy 81 ± 2 kJ/mol
3. [NH3+]C1PCC[C-]1CO; activation energy 280 ± 2 kJ/mol, reaction energy 254 ± 2 kJ/mol
4. C=C1CCPC1N.O; activation energy 306 ± 2 kJ/mol, reaction energy 56 ± 2 kJ/mol
5. N[PH]1=CC(CO)CC1; activation energy 327 ± 2 kJ/mol, reaction energy 76 ± 2 kJ/mol
6. C=O.NC1CCCP1; activation energy 397 ± 2 kJ/mol, reaction energy 93 ± 2 kJ/mol
7. N/C=P\CCCCO; activation energy 403 ± 2 kJ/mol, reaction energy 62 ± 2 kJ/mol
8. N=CPCCCCO; activation energy 438 ± 2 kJ/mol, reaction energy 82 ± 2 kJ/mol